Calculated relative energies of isomers, kcal/mol (gas phase, no zero-point energy; best shapes found; ±0.8 kcal/mol)

C#CC[C@H]1C(=O)NC(=O)[C@@H]1CF  0.0
C#CCC(CCF)C(=O)N=C=O  20.9
C#C/C=C/C(CF)C(=O)NC=O  28.3
C=C=COC1=CC(CF)C(=O)N1  39.0

CCC(C)(CN)NC=O  0.0
CC[C@]1(C)CN[C@H](O)N1  8.8
CCC(C)(CN)/N=C/O  13.9